Computed reactant, transition state and product (electronic energies, gas phase; machine-learned potential, ±2 kJ/mol)

CC(=S)COC(C)C → C=C(C)S.CC(C)=O (loss of acetone)

20
reactant, positions in Å
C 1.9 -0.3 1.6
C 1.7 1.0 0.8
S 2.9 1.9 0.2
C 0.2 1.4 0.7
O -0.7 0.3 0.6
C -0.6 -0.4 -0.7
C -1.3 -1.7 -0.4
C -1.4 0.4 -1.7
H 1.5 -1.1 1.1
H 1.5 -0.2 2.6
H 3.0 -0.5 1.7
H -0.0 1.9 1.6
H 0.1 2.1 -0.1
H 0.4 -0.5 -1.0
H -2.3 -1.6 -0.0
H -0.7 -2.3 0.3
H -1.3 -2.3 -1.3
H -1.4 -0.1 -2.7
H -1.0 1.4 -1.9
H -2.4 0.6 -1.4

20
transition state, 180 kJ/mol above the reactant
C 1.7 -0.1 2.2
C 1.3 0.8 1.1
S 1.9 0.6 -0.5
C 0.1 1.5 1.2
O -1.1 0.2 0.4
C -0.8 -0.3 -0.8
C -0.7 -1.8 -1.0
C -1.3 0.6 -2.0
H 1.3 -1.1 2.0
H 1.3 0.2 3.2
H 2.8 -0.2 2.3
H -0.5 1.5 2.1
H -0.1 2.3 0.4
H 0.6 -0.0 -0.9
H -1.8 -2.1 -1.0
H -0.2 -2.2 -0.1
H -0.3 -2.1 -1.9
H -0.8 0.3 -2.9
H -1.1 1.6 -1.8
H -2.4 0.4 -2.0

20
product, -13 kJ/mol relative to the reactant
C 1.3 0.7 2.0
C 1.4 1.2 0.6
S 2.1 0.1 -0.6
C 1.1 2.4 0.2
O -0.7 -1.8 0.6
C -1.1 -1.3 -0.4
C -0.9 -2.0 -1.7
C -1.8 -0.0 -0.5
H 0.6 -0.2 2.0
H 0.9 1.4 2.7
H 2.2 0.4 2.4
H 0.7 3.1 1.0
H 1.2 2.8 -0.8
H 1.8 -1.0 0.0
H -1.9 -2.1 -2.3
H -0.5 -3.0 -1.6
H -0.2 -1.5 -2.3
H -1.3 0.6 -1.2
H -1.8 0.4 0.5
H -2.9 -0.2 -0.8

Changing bonds at start, saddle and product (Å; atoms numbered as listed): C4–O5 1.41, 1.90, 4.61; C6–H14 1.10, 1.33, 2.96; S3–H14 3.59, 1.59, 1.34